Isomers by computed energy, kcal/mol (electronic energies, gas phase; best shapes found)

isomer,energy
NC1C=COCC1,0.0
NC1C=CCOC1,4.7 ± 0.5
C1C[C@H]2N[C@H]2CO1,15.7 ± 0.5
C=C[C@H]1N[C@H]1CO,25.4 ± 0.5
CCOCC1C=N1,43.3 ± 0.5

---

isomer,energy
CP(C)CC(C(=O)[O-])c1ccncc1,0.0
CP(C)C/C(=C(\[O-])O)c1ccncc1,7.9 ± 1.0
CP(C)CO/C([O-])=C\c1ccncc1,23.1 ± 1.0

---

isomer,energy
O=C1CC[C@H]([C@H]2CS2)O1,0.0
O=C1CC/C(=C\CS)O1,1.4 ± 0.6
C=C(S)C1CCC(=O)O1,1.7 ± 0.6
O=C1CCC(/C=C/S)O1,2.5 ± 0.6
O=CCCC(=O)C1CS1,16.8 ± 0.6
OC1=CC[C@H]([C@H]2CS2)O1,24.2 ± 0.6
O=C=CC[C@@H](O)[C@H]1CS1,29.6 ± 0.6

---

isomer,energy
O=CCCC(=O)[O-],0.0
O=C(O)C/C=C\[O-],9.9 ± 0.3
O=C(O)C/C=C/[O-],11.4 ± 0.3
O=C([O-])C/C=C/O,13.7 ± 0.3
O=CC/C=C(\[O-])O,20.2 ± 0.3
[O-]C1=CCC(O)O1,22.7 ± 0.3

---

isomer,energy
CP[C@](F)(C=N)[C@H](C)F,0.0
C[PH](F)=C1C(N)CC1F,1.3 ± 0.6
CP[C@@]1(F)[C@@H](F)C[C@H]1N,2.8 ± 0.6

---

isomer,energy
CC[C@@H]1OC(=N)C[C@H]1/C=N/C,0.0
CC[C@H](O)[C@H](/C=N/C)CC#N,5.1 ± 0.8
CC[C@H](O)[C@@H](C=C=N)/C=N/C,32.2 ± 0.8

---

isomer,energy
CC(=O)OC(C)C(=O)[O-],0.0
C=C([O-])OC(C)C(=O)O,19.8 ± 0.4
CC(=O)O/C(C)=C(\[O-])O,30.2 ± 0.4
CC1=C([O-])OC(C)(O)O1,35.2 ± 0.4

---

isomer,energy
C=C=C(C)N/C=N\NO,0.0
CC#CCN(C=N)NO,0.3 ± 0.6
C=C=C(C)N/C=N/NO,2.8 ± 0.6

---

isomer,energy
C=C1CCCCC1=O,0.0
C=C1CCC(C)C1=O,0.2 ± 0.3
C=CCC(=O)C(=C)C,18.6 ± 0.3
C[C@]12CC[C@H]1CC2=O,25.5 ± 0.3
C=CCCC(C)=C=O,26.9 ± 0.3

---

isomer,energy
C=CC(C)(N)C#CC#N,0.0
CC(=N)/C=C\C#CC=N,7.1 ± 0.6
CC(=N)/C=C\C=C=C=N,13.5 ± 0.6
C/C(N)=C\C=C=C=C=N,19.3 ± 0.6
CC1(N)C=CC1=C=C=N,25.4 ± 0.6
CC12C=CC1=C([C-]=N)[NH2+]2,95.4 ± 0.7